Loss of chloromethane: 4 computed examples (gas phase, no zero-point energy; products apart; closed-shell steps only; ±0.6 kcal/mol)

(reaction energy; kcal/mol)
- C=CSC(Cl)(C=N)OC → C=CSC(=O)C=N.CCl: -6
- CCO[C@@H](N)[C@](C)(Cl)OC → CCOC(N)C(C)=O.CCl: 4
- O=S(=O)(O)CCl → CCl.O=S(=O)=O: 21
- OC[C@@](F)(P)[C@H](S)CCl → CCl.OCC(F)(P)C=S: 22